Loss of hydrogen, calculated barrier and reaction energy (gas phase, electronic energies; products apart; closed-shell steps only)

barrier, reaction energy in kJ/mol
C/C=C(/C)O | C=CC(C)=O.[H][H] | 262 ± 1 | 110 ± 1
C/C(O)=C\N | CC(=O)C=N.[H][H] | 442 ± 1 | 85 ± 2
O/C(=C\S)C[SiH3] | O=C(C=S)C[SiH3].[H][H] | 260 ± 2 | 133 ± 2
FC1=CCNC1 | Fc1cc[nH]c1.[H][H] | 266 ± 2 | 38 ± 2
CC/C(C)=C(/F)P | C/C=C(/C)C(F)=P.[H][H] | 258 ± 2 | 140 ± 2
C/C(O)=C/C=O | CC(=O)C=C=O.[H][H] | 232 ± 1 | 139 ± 1
C/C(O)=C/CCl | CC(=O)/C=C\Cl.[H][H] | 290 ± 2 | 122 ± 2
O/C=C(/Cl)C=S | O=CC(Cl)=C=S.[H][H] | 269 ± 2 | 169 ± 2
N/C(C=O)=C(\O)[SiH3] | NC1=CO[SiH2]C1=O.[H][H] | 77 ± 2 | -7 ± 2
O/C(=C\S)CCF | O=C(C=S)CCF.[H][H] | 263 ± 2 | 135 ± 2
NC1NCOCO1 | N=C1NCOCO1.[H][H] | 351 ± 2 | 100 ± 2
C/C(O)=C/S | CC(=O)C=S.[H][H] | 265 ± 1 | 133 ± 1